Loss of propene: 6 computed examples (electronic energies, gas phase; products apart, ions in contact; closed-shell steps only; ±0.5 kcal/mol)

barrier, reaction energy in kcal/mol
C=NC(=N)C(C)C → C=CC.CN=C=N: 59, 22
CCCOC(O)OC → C=CC.COC(O)O: 71, 15
C=C(C)[Si](C)(N)CO → C=CC.C[Si](=N)CO: 75, 49
CC#CCC(C(=O)[O-])C(C)C → C=CC.CC#CC/C=C(\[O-])O: 59, 46
CC#CC(Cl)CCC → C=CC.CC=C=CCl: 62, 28
COCC(C)C(=O)[O-] → C=CC.COC(=O)[O-]: 50, 11